Loss of propene, calculated barrier and reaction energy (electronic energies, gas phase; products apart; closed-shell steps only; from a machine-learned potential)

barrier, reaction energy in kcal/mol
CC(C)SNC(Br)CF>>C=CC.FCC(Br)NS  60.0 ± 0.7  28.1 ± 0.6
C=CCCCC(O)F>>C=CC.C=CC(O)F  58.8 ± 0.6  25.4 ± 0.6
C=C(C#CC=O)CCC>>C=C=C=CC=O.C=CC  58.5 ± 0.4  30.8 ± 0.4
C=C=C(Br)OCCC>>C=CC.C=CC(=O)Br  37.7 ± 0.6  -18.9 ± 0.6
CC(C)O/C(Br)=N/O>>C=CC.O=C(Br)NO  40.3 ± 0.6  8.6 ± 0.6
CC(C)O/C(Br)=N/O>>C=CC.O/N=C(/O)Br  58.8 ± 0.6  19.6 ± 0.6
C=C1OCC=C=C1C(C)C>>C=C1C#CCCO1.C=CC  76.5 ± 0.5  39.6 ± 0.4
C=C(O)C(C)CCC>>C/C=C(\C)O.C=CC  61.5 ± 0.3  23.9 ± 0.3
CCCNC1=NC=CNC1>>C=CC.N=C1CNC=CN1  57.2 ± 0.7  20.6 ± 0.7
CC(C)SNC(Br)CF>>C=CC.FCC(Br)[NH2+][S-]  51.4 ± 0.6  42.5 ± 0.6